Calculated relative energies of isomers, kJ/mol (electronic energies, gas phase; best shapes found; ±3 kJ/mol)

| isomer | energy |
|---|---|
| CCC1SC(=O)C(Cl)=C1S | 0 |
| CCC1=C(S)C(Cl)C(=O)S1 | 26 |
| CCC1SC(O)=C(Cl)C1=S | 38 |
| CC[C@@H]1SC(=O)[C@@H](Cl)C1=S | 39 |
| C/C=C/C(=S)C(Cl)C(O)=S | 122 |
| CCC1[SH+]C(=O)C(Cl)=C1[S-] | 146 |
| CCC(=S)C(=S)C(Cl)C=O | 149 |

| isomer | energy |
|---|---|
| CCO[SiH](O)S | 0 |
| CCO[SiH]([OH2+])[S-] | 123 |
| CCO[SiH]([O-])[SH2+] | 190 |

| isomer | energy |
|---|---|
| C=CCCN(C)C | 0 |
| CN(C)C1CCC1 | 3 |
| [CH2-]/[N+](C)=C/CCC | 111 |

| isomer | energy |
|---|---|
| C=C1[C@@H](Cl)[C@]2(C)C[C@]12F | 0 |
| C=C=C(F)C/C(C)=C/Cl | 6 |
| C#C[C@@]1(F)C[C@@]1(C)CCl | 37 |